Lowest calculated barriers found (gas phase, no zero-point energy; products apart; closed-shell steps only; from a machine-learned potential, ±0.6 kcal/mol)

product, barrier, reaction energy (kcal/mol)

**CNC(CCO)OC**
CN/C=C\CO.CO	57	19
C=CC(NC)OC.O	72	14
C=O.CNC(C)OC	98	20
C/N=C/OC.CCO	100	11